Isomers by computed energy, kJ/mol (gas phase, electronic energies; best shapes found; from a machine-learned potential, ±3 kJ/mol)

| isomer | energy |
|---|---|
| NP1SN=C2SCCC21F | 0 |
| NP(N=C=S)SC1(F)CC1 | 39 |
| FC1(P2NC(=S)NS2)CC1 | 96 |
| FC1(P2NC(S)=NS2)CC1 | 114 |
| NP(SN=C=S)C1(F)CC1 | 132 |

| isomer | energy |
|---|---|
| C[C@@H](O)N1C[C@](C)(Cl)CS1 | 0 |
| C[C@@H]1C[C@](C)(Cl)CSN1O | 97 |
| C[C@H](C[C@](C)(Cl)CS)N=O | 173 |